Computed activation energies (gas phase, no zero-point energy; relative to separate molecules)

reaction, barrier (eV)
N[C@@]1(F)CC2(CNC2)[C@H](O)N1 -> F.N=C1CC2(CNC2)C(O)N1 | 1.07 ± 0.03
N[C@@]1(F)CC2(CNC2)[C@H](O)N1 -> NC(N)(F)CC1(C=O)CNC1 | 1.92 ± 0.03
N[C@@]1(F)CC2(CNC2)[C@H](O)N1 -> NC(F)(CC1CNC1)/N=C\O | 4.39 ± 0.03
N[C@@]1(F)CC2(CNC2)[C@H](O)N1 -> CC1(C(O)NC(=N)F)CNC1 | 4.45 ± 0.03
CN.N#CCN=C=N -> CNC(=N)CN=C=N | 2.03 ± 0.02
CC(=O)CCN=C=N.O=P(O)(O)O -> C/C(O)=C/CN=C=N.O=P(O)(O)O | 0.69 ± 0.04
CC(=O)CCN=C=N.O=P(O)(O)O -> CC(=O)OP(=O)(O)O.CCN=C=N | 2.64 ± 0.04
N=C=NCCCl.c1cc[nH]c1 -> C1=CN=CC1.N#CNCCCl | 1.47 ± 0.03
N=C=NCCCl.c1cc[nH]c1 -> ClCC/N=C1/N[C@@H]2C=C[C@H]1N2 | 1.56 ± 0.03
N=C=NCCCl.c1cc[nH]c1 -> N/C(=N/CCCl)C1C=CC=N1 | 1.70 ± 0.03
N=C=NCCCl.c1cc[nH]c1 -> N=C(/N=C\CCl)C1CC=CN1 | 2.05 ± 0.03
C1=CCC=C1.C=C(C)CN=C=N -> C[C@@]1(CN=C=N)C[C@@H]2C=C[C@H]1C2 | 0.87 ± 0.04
C1=CCC=C1.C=C(C)CN=C=N -> C=C(C)[C@@H](N=C=N)[C@H]1C=CCC1 | 1.78 ± 0.09
C#COC(C)C.C[C@H](S)[C@@H](C)S -> CC(C)O[C]CS[C@@H](C)[C@@H](C)S | 1.68 ± 0.09
C#COC(C)C.C[C@H](S)[C@@H](C)S -> C=C(OC(C)C)S[C@@H](C)[C@@H](C)S | 2.28 ± 0.09
C#COC(C)C.C[C@H](S)[C@@H](C)S -> CC(C)O[C]CC[C@@H](S)[C@H](C)S | 2.49 ± 0.09